CC(=O)CBr with 9 partners: lowest computed barriers found (gas phase, no zero-point energy; relative to separate molecules; machine-learned potential, ±2 kJ/mol)

| partner | products | barrier (kJ/mol) | reaction energy (kJ/mol) |
|---|---|---|---|
| pyrrole | C[C@](O)(CBr)[C@@H]1C=CN=C1 | 166 | 12 |
| water | CC(O)(O)CBr | 151 | -45 |
| phosphaethene | CPO/C(C)=C/Br | 96 | -94 |
| methanol | COC(C)(O)CBr | 129 | -53 |
| hydrogen cyanide | C/C(=C\Br)OC=N | 163 | 14 |
| silane | CC(CBr)O[SiH3] | 150 | -167 |
| formonitrile oxide | CC1(CBr)OC=NO1 | 57 | -151 |
| 2-methoxybutadiene | COC1=CCOC(C)(CBr)C1 | 109 | -98 |
| hydroxyborane | CC(CBr)OBO | 48 | -219 |